Calculated reactions (gas phase, electronic energies)

reaction, barrier (kJ/mol)
CC#CNC(=S)NCCl>>CC#C/N=C(/S)NCCl,153 ± 3
CC#CNC(=S)NCCl>>CC#CNC1=NCS1.Cl,161 ± 3
CC#CNC(=S)NCCl>>CC#CN/C(S)=N\CCl,165 ± 3
CC#CNC(=S)NCCl>>CC=C=[NH+]/C([S-])=N/CCl,199 ± 3
CC#CNC(=S)NCCl>>CC=C=NC(=S)NCCl,304 ± 3
CC#CNC(=S)NCCl>>C/C=C1/N=C(NCCl)S1,323 ± 3
CCCSC(C(=O)O)N(C)S>>CCCSC1N(C)SC1(O)O,198 ± 3
CCCSC(C(=O)O)N(C)S>>CCCS/C=[N+](\C)[S-].O=CO,206 ± 3
CCCSC(C(=O)O)N(C)S>>C=NS.CCCSC=C(O)O,277 ± 3
CCCSC(C(=O)O)N(C)S>>CCCSN(C)C(S)C(=O)O,278 ± 4
CCCSC(C(=O)O)N(C)S>>CCCSCN(C)S.O=C=O,340 ± 3
NC(=S)NS>>N/C(S)=N\S,144 ± 2
NC(=S)NS>>NC1(S)NS1,169 ± 1
NC(=S)NS>>N=C(S)NS,170 ± 1
NC(=S)NS>>[NH3+]/C([S-])=N/S,197 ± 1
NC(=S)NS>>N=C(N)SS,205 ± 2
NC(=S)NS>>N=C([S-])[NH2+]S,216 ± 1
NC(=S)NS>>[NH3+]C1([S-])NS1,240 ± 2
CC1=NCCC=C1O>>CC1=C(O)CCC=N1,195 ± 2
CC1=NCCC=C1O>>CC1=C(O)C=CCN1,216 ± 2
CC1=NCCC=C1O>>CC1=NCCCC1=O,259 ± 3
CC1=NCCC=C1O>>C=C1NCCC=C1O,270 ± 2
CC1=NCCC=C1O>>C[C-]1[NH+]=CCC=C1O,290 ± 2
CC1=NCCC=C1O>>CC1=C(O)CC2CN12,295 ± 3
N[C@H](Cl)[C@H]1CC1=O>>N/C=C\CC(=O)Cl,103 ± 2
N[C@H](Cl)[C@H]1CC1=O>>Cl.N=CC1CC1=O,120 ± 2
N[C@H](Cl)[C@H]1CC1=O>>N=CCl.OC1=CC1,261 ± 2
CCN1CNC1(C)C>>C=NCC.CC(C)=N,205 ± 2
CCN1CNC1(C)C>>C=N.CCN=C(C)C,220 ± 9
CCN1CNC1(C)C>>C.CCN1CN=C1C,350 ± 3
CC1=C(Cl)CC=C1>>CC1=CCC=C1Cl,132 ± 2
CC1=C(Cl)CC=C1>>CC1=CC=CC1Cl,148 ± 2
N=C=N/N=C(/CN)N=N>>N=c1nnc(CN)n[nH]1,52 ± 3
N=C=N/N=C(/CN)N=N>>C=N.N=C=NN=C=NN,198 ± 3